Calculated reaction energies (gas phase, electronic energies; from a machine-learned potential, ±0.3 kcal/mol)

reaction, reaction energy (kcal/mol)
C=C(/C=C1\CO1)CC -> CCC1=CC(=O)CC1 | -56.4
C=C(/C=C1\CO1)CC -> CC1=CC(=O)CC1C | -57.4